Computed reactions, easiest found (gas phase, electronic energies; reactants and products apart; closed-shell steps only)

reaction, barrier, reaction energy (kcal/mol)
CC#CN1CC(CN)=C1O>>C=C(CN)/C(O)=N/C#CC,23 ± 1,-32 ± 1
CC#CN1CC(CN)=C1O>>CC=C=NCC(=C=O)CN,32 ± 1,-26 ± 1
CC#CN1CC(CN)=C1O>>CC#CNCC(=C=O)CN,56 ± 1,-14 ± 1
CC/N=C(\CNC)OCN>>CCN(CN)C(=O)CNC,41 ± 1,-15 ± 1
CC/N=C(\CNC)OCN>>C=C(/N=C/C)OCN.CN,72 ± 1,21 ± 1
CC/N=C(\CNC)OCN>>C=C(NCC)OCN.C=N,72 ± 1,28 ± 1
CC/N=C(\CNC)OCN>>C.C=N/C(=C\NC)OCN,86 ± 1,29 ± 1
C[C@@H]1[C@@H]2CC[C@@]1(F)O2>>C/C=C\CCC(=O)F,46 ± 1,-22 ± 1
C[C@@H]1[C@@H]2CC[C@@]1(F)O2>>C/C=C(/F)CCC=O,57 ± 1,-6 ± 1
C[C@@H]1[C@@H]2CC[C@@]1(F)O2>>C[C@H]1C(F)=CC[C@@H]1O,68 ± 1,-11 ± 1
C=C=CCCN.CC/C(F)=C/S>>CCC(F)(C=S)/C(C)=C/CCN,31 ± 1,-36 ± 1
C=C=CCCN.CC/C(F)=C/S>>C=C(CCCN)C(F)(C=S)CC,32 ± 1,-34 ± 1
CNC1=NC1=O.C[B-]1(C#[O+])CP1>>CNC1=NC1(O)P1C[B-]1(C)C#[O+],39 ± 1,-11 ± 1
C=CC(F)(S)Cl.OC1(Br)CC1>>FC(S)(Cl)CCOC1(Br)CC1,50 ± 1,-18 ± 1
C=CC(F)(S)Cl.OC1(Br)CC1>>C[C@@H](OC1(Br)CC1)[C@@](F)(S)Cl,52 ± 1,-20 ± 1
C=C=C(NC)C1=CNCC1>>CNC1=C(C)C12C=NCC2,59 ± 1,9 ± 1
C=C=C(NC)C1=CNCC1>>C=C=C(NC)C1(C=N)CC1,69 ± 2,16 ± 1
OC/N=C\C1CC1>>C=O.N=CC1CC1,44 ± 1,16 ± 1
OC/N=C\C1CC1>>CC/C=C/N=C/O,60 ± 1,-21 ± 1
OC/N=C\C1CC1>>CC/C=C/N=C\O,67 ± 1,-18 ± 1
OC/N=C\C1CC1>>C=C/C=C\NCO,70 ± 2,-9 ± 1
C=CC1CON1.C=C[C@@H]1C[C@H]1O>>C[C@H](C/C=C1\CON1)[C@@H]1C[C@H]1O,36 ± 1,-26 ± 1
C=CC1CON1.C=C[C@@H]1C[C@H]1O>>O[C@@H]1C/C1=C\CCC[C@@H]1CON1,37 ± 1,-15 ± 1
C=CC1CON1.C=C[C@@H]1C[C@H]1O>>C[C@H](C/C=C1\C[C@H]1O)[C@@H]1CON1,43 ± 1,-17 ± 1
S=C1C2=NCC1O2>>O=C=NCC=C=S,4 ± 1,-102 ± 1
S=C1C2=NCC1O2>>O=CCN=C=C=S,7 ± 1,-60 ± 2
C/C=C(\F)OC(CC)CN>>C/C=C\CN.CCC(=O)F,39 ± 1,-6 ± 1
CC(C)(C)SC(=O)C#CN>>CC(C)(C)SC(O)=C=C=N,47 ± 1,14 ± 1
CC(C)(C)SC(=O)C#CN>>C=C(C)C.NC#CC(O)=S,50 ± 1,25 ± 1
CC(C)(C)SC(=O)C#CN>>CC(C)(C)S.N=C=C=C=O,51 ± 1,13 ± 1
CC(C)(C)SC(=O)C#CN>>CC(C)(C)SC#CC(N)=O,64 ± 1,-13 ± 1
CC(C)(C)SC(=O)C#CN>>CC1(C)CC(N)C(=C=O)S1,74 ± 1,-18 ± 1
CC(C)(C)SC(=O)C#CN>>CC(C)(C)SC(=O)C=C=N,76 ± 1,-15 ± 1